Easiest reactions found, calculated (gas phase, electronic energies; products apart)

reaction, reaction energy, barrier (kcal/mol)
N=C(O)CC(F)(F)F >> NC(=O)CC(F)(F)F  -11.8 ± 0.6  34.6 ± 0.6
N=C(O)CC(F)(F)F >> N#CCC(F)(F)F.O  11.5 ± 0.6  66.5 ± 0.6
N=C(O)CC(F)(F)F >> C=C(F)F.F.N=C=O  33.4 ± 0.6  68.7 ± 0.6
N=C(O)CC(F)(F)F >> F.N=C(O)C=C(F)F  29.9 ± 0.6  73.6 ± 0.6
N=C(O)CC(F)(F)F >> N=C=CC(F)(F)F.O  35.8 ± 0.6  79.8 ± 0.6
N=C(O)CC(F)(F)F >> CC(F)(F)F.N=C=O  -0.2 ± 0.6  83.2 ± 0.6
O=C1SCC(F)(Br)S1 >> O=C(Br)SCC(F)=S  11.8 ± 0.6  46.7 ± 0.6
O=C1SCC(F)(Br)S1 >> Br.O=c1scc(F)s1  16.4 ± 0.6  48.1 ± 0.6
O=C1SCC(F)(Br)S1 >> O=C1SC(F)(CBr)S1  5.4 ± 0.6  56.6 ± 0.6
O=C1SCC(F)(Br)S1 >> O=C(F)SCC(=S)Br  9.2 ± 0.6  58.6 ± 0.6
O=C1SCC(F)(Br)S1 >> F.O=c1scc(Br)s1  6.5 ± 0.6  60.2 ± 0.6
O=C1SCC(F)(Br)S1 >> O=C=[S+]C(F)(Br)C[S-]  71.2 ± 2.1  72.0 ± 2.1
O=C1SCC(F)(Br)S1 >> FC1(Br)CSS1.[C-]#[O+]  26.9 ± 0.6  72.1 ± 2.1
O=C1SCC(F)(Br)S1 >> O=C(S)S/C=C(/F)Br  22.1 ± 0.6  75.9 ± 2.1